Computed reactions and their energies (gas phase, no zero-point energy; products apart, ions in contact; closed-shell steps only; machine-learned potential)

**N[C@H]1C=C[C@@H](O)C1**

| product | reaction energy (kcal/mol) |
|---|---|
| N.OC1C=CC=C1 | 16.7 ± 0.5 |
| N[C@H]1C[C@H]2O[C@H]2C1 | 14.1 ± 0.5 |
| O[C@H]1C[C@H]2N[C@H]2C1 | 15.0 ± 0.5 |
| C=C(O)C/C=C/N | 9.1 ± 0.5 |
| C=CC(N)CC=O | 9.3 ± 0.5 |
| CC(N)/C=C\C=O | 7.1 ± 0.5 |

* * *

**C[C@H](O)[C@@H](N)[C@@](N)(F)C#N**

| product | reaction energy (kcal/mol) |
|---|---|
| C[C@H](O)[C@@H](N)C(=N)C#N.F | 10.4 ± 0.7 |
| C[C@@H]1OC(=N)[C@](N)(F)[C@@H]1N | -9.1 ± 0.7 |
| C[C-](O)[C@@H]([NH3+])[C@@](N)(F)C#N | 67.6 ± 0.7 |
| CC(O)CN.N#CC(=N)F | 23.5 ± 0.7 |

* * *

**COC1=CC(C)N1**

| product | reaction energy (kcal/mol) |
|---|---|
| C/C=C/C(=N)OC | -26.6 ± 0.5 |
| COC1=NC(C)C1 | -15.9 ± 0.5 |

* * *

**CSC1C=C([O-])C(OC(F)(F)F)=CC1=O**

| product | reaction energy (kcal/mol) |
|---|---|
| C[S-].O=C1C=CC(=O)C(OC(F)(F)F)=C1 | 2.8 ± 1.1 |

* * *

**CC1(C(F)=C=CP)CC1**

| product | reaction energy (kcal/mol) |
|---|---|
| CC1(/C(F)=C2\CP2)CC1 | -9.4 ± 0.6 |
| CC1=C(F)/C(=C\P)CC1 | -41.2 ± 0.6 |
| CC1(C(F)C2=CP2)CC1 | -0.1 ± 0.6 |
| CC1(C#CC=P)CC1.F | 6.5 ± 0.6 |
| CC1(/C(F)=C\C=P)CC1 | -19.0 ± 0.6 |
| CC/C(C)=C(\F)C#CP | -13.7 ± 0.6 |
| CC1=CC1.FC#CCP | 67.1 ± 0.6 |
| C[C@]12C[C@H]1[C@H](P)C=C2F | -30.3 ± 0.6 |

* * *

**C/C=C1/B(C[SiH3])C1=N**

| product | reaction energy (kcal/mol) |
|---|---|
| C=CC1=C(N)B1C[SiH3] | -32.4 ± 0.6 |
| C/C=C1/BC[SiH2]C1=N | -43.9 ± 0.6 |
| C/C=C1\[C]NB1C[SiH3] | -10.4 ± 0.6 |
| CCC1=C2N[SiH2]CB12 | -30.3 ± 0.6 |
| CC1[SiH2]CB2C(N)=C21 | -23.1 ± 0.6 |